Easiest reactions found, calculated (gas phase, electronic energies; reactants and products apart; closed-shell steps only; machine-learned potential)

**CCOC[C@@](C)(S)[C@H](O)P**

| product | barrier (kcal/mol) | reaction energy (kcal/mol) |
|---|---|---|
| CCOCC(C)(S)C=P.O | 52.8 ± 0.7 | 12.1 ± 0.7 |
| CCO/C=C(/C)C(O)P.S | 68.3 ± 0.7 | 19.8 ± 0.7 |
| CC(=S)C(O)P.CCOC | 76.9 ± 0.7 | 21.4 ± 0.7 |
| CCOCC(C)S.OC=P | 85.4 ± 0.7 | 20.5 ± 0.7 |

**C=C(S)C(C)=N.COCCNS**

| product | barrier (kcal/mol) | reaction energy (kcal/mol) |
|---|---|---|
| COCCNSC(C)(S)C(C)=N | 31.0 ± 0.8 | -22.0 ± 0.8 |
| COCCN(S)CC(S)C(C)=N | 45.1 ± 0.8 | -13.2 ± 0.8 |

**O=C=C=CCCS**

| product | barrier (kcal/mol) | reaction energy (kcal/mol) |
|---|---|---|
| O=C1C=CCCS1 | 33.4 ± 0.5 | -44.8 ± 0.5 |
| C#CC=O.C=CS | 56.7 ± 0.5 | 28.6 ± 0.5 |

**C=CC(=C)CBr.CCNC1=CC1**

| product | barrier (kcal/mol) | reaction energy (kcal/mol) |
|---|---|---|
| C=C[C@@](C)(CBr)[C@@H]1C/C1=N/CC | 37.1 ± 0.8 | -37.5 ± 0.8 |

**C/C=C(\N)OC**

| product | barrier (kcal/mol) | reaction energy (kcal/mol) |
|---|---|---|
| CC=C=N.CO | 61.1 ± 0.4 | 27.3 ± 0.4 |
| CCC(=N)OC | 62.2 ± 0.4 | -12.7 ± 0.4 |
| C=CC(=N)OC.[H][H] | 64.1 ± 0.4 | 24.2 ± 0.4 |
| CC(C)C(N)=O | 66.1 ± 0.4 | -35.0 ± 0.4 |

**C/C=C1/CCN=CO1**

| product | barrier (kcal/mol) | reaction energy (kcal/mol) |
|---|---|---|
| CC1C=NCCC1=O | 60.5 ± 0.6 | -9.2 ± 0.6 |
| [C-]#[N+]CC/C(O)=C/C | 65.7 ± 0.6 | 16.5 ± 0.6 |
| C=C=CC.C=NC=O | 68.7 ± 0.6 | 48.3 ± 0.6 |
| C=CC(=O)CCN=C | 77.3 ± 0.6 | 13.6 ± 0.6 |
| CC=C=CCNC=O | 87.4 ± 0.6 | 12.8 ± 0.6 |

**CC(=C=C=O)C(N)O**

| product | barrier (kcal/mol) | reaction energy (kcal/mol) |
|---|---|---|
| C[C@@]1(C=C=O)O[C@@H]1N | 35.6 ± 0.6 | -2.1 ± 0.6 |
| C[C@@]1(C=C=O)O[C@H]1N | 39.5 ± 0.6 | -1.0 ± 0.6 |
| CC(=C=C=O)C=O.N | 39.7 ± 0.6 | 10.8 ± 0.6 |
| C#CC.NC=O.[C-]#[O+] | 43.0 ± 0.6 | 3.9 ± 0.6 |
| CC#CC=O.NC=O | 47.7 ± 0.6 | 4.1 ± 0.6 |
| CC(=C=C=O)C=N.O | 55.9 ± 0.6 | 11.9 ± 0.6 |
| CC#CC=O.N=CO | 56.3 ± 0.6 | 14.8 ± 0.6 |
| CC=C=C=O.NC=O | 68.1 ± 0.6 | 4.4 ± 0.6 |
| C[C@@]1(C#CO)O[C@@H]1N | 68.2 ± 0.6 | 29.2 ± 0.6 |
| CC1=CC(=O)OC1N | 78.1 ± 0.6 | -48.0 ± 0.6 |

**N=C(S)Cl**

| product | barrier (kcal/mol) | reaction energy (kcal/mol) |
|---|---|---|
| NC(=S)Cl | 31.7 ± 0.3 | -9.3 ± 0.3 |
| Cl.N=C=S | 32.7 ± 0.3 | -1.1 ± 0.3 |
| Cl.N#CS | 45.2 ± 0.3 | 7.3 ± 0.3 |
| N=CSCl | 56.6 ± 0.5 | 6.0 ± 0.3 |